Lowest calculated barriers found (gas phase, no zero-point energy; reactants and products apart; closed-shell steps only; machine-learned potential)

product, barrier, reaction energy (kcal/mol)

CC(C)=NO.Cl/C=C1\CN1
CC(C)(NO)C(Cl)C1=NC1	23.0 ± 0.7	-16.3 ± 0.7  (addition)
CC(C)=NOC(Cl)[C-]1C[NH2+]1	39.4 ± 0.7	11.8 ± 0.7  (addition)
CC(C)(N=O)[C@H](Cl)[C@H]1CN1	40.6 ± 0.7	-18.8 ± 0.7  (addition)
C=C(C)N(O)[C@H](Cl)[C@H]1CN1	41.2 ± 0.7	-18.6 ± 0.7  (addition)

---

C[C@H]1[C@H]([C@@H](O)CC#N)S[C@@H]1F
C=C=N.C[C@@H]1[C@@H](F)S[C@H]1C=O	53.6 ± 0.8	44.3 ± 0.8
C/C=C/C(O)CC#N.FC=S	65.1 ± 2.1	28.1 ± 0.8  (retro-[2+2] cycloaddition)
C[C@H]1C[C@](O)(CC#N)S[C@@H]1F	71.3 ± 0.8	-12.3 ± 0.8

---

OCCC(O)(O)B(O)O
O.O[B-]1(O)OCCC1=[OH+]	31.1 ± 0.7	36.9 ± 0.6  (loss of water)
O.O=C(CCO)B(O)O	44.5 ± 0.6	11.3 ± 0.6  (loss of water)
O.OB1OCCC1(O)O	71.4 ± 0.7	10.8 ± 0.6  (loss of water)

---

Cn1cccc1
CC1C=CC=N1	61.4 ± 0.4	8.4 ± 0.4  ([1,5] shift of a group)
C=[N+]1[CH-]C=CC1	96.0 ± 0.4	47.4 ± 0.5  ([1,3] hydrogen shift)
C=C=C/C=N/C	109.8 ± 0.4	42.1 ± 0.4